Calculated reactions and barriers (gas phase, electronic energies; reactants and products apart; closed-shell steps only; machine-learned potential)

reactant: COC/[CH:1]=[CH:2]/C#N.N[NH2:3]
product: COC[CH:1]([CH2:2]C#N)[NH:3]N
bonds: broken N3–H4; formed C1–N3, C2–H4
reaction energy: -20.5 ± 0.6 kcal/mol
barrier: 37.1 ± 0.6 kcal/mol

reactant: COC/[CH:1]=[CH:2]/C#N.N[NH2:3]
product: COC[CH2:1][CH:2](C#N)[NH:3]N
bonds: broken N3–H4; formed C1–H4, C2–N3
reaction energy: -18.6 ± 0.6 kcal/mol
barrier: 51.3 ± 0.6 kcal/mol

---

reactant: N#C/[CH:2]=[CH:1]/B(O)O.N[NH2:3]
product: N#C[CH:2]([CH2:1]B(O)O)[NH:3]N
bonds: broken N3–H4; formed C1–H4, C2–N3
reaction energy: -16.6 ± 0.6 kcal/mol
barrier: 45.9 ± 0.6 kcal/mol

reactant: N[NH2:3].OB(O)/C=C/[C:1]#[N:2]
product: N[NH:3][C:1](/C=C/B(O)O)=[NH:2]
bonds: broken N3–H4; formed C1–N3, N2–H4
reaction energy: -11.7 ± 0.6 kcal/mol
barrier: 53.8 ± 0.6 kcal/mol

---

reactant: C/[CH:1]=C\C#[N:2].N[NH2:3]
product: C[CH:1](C=C=[NH:2])[NH:3]N
bonds: broken N3–H4; formed C1–N3, N2–H4
reaction energy: 7.8 ± 0.5 kcal/mol
barrier: 43.4 ± 0.5 kcal/mol

---

reactant: CC(=O)/[CH:1]=[CH:2]/C#N.N[NH2:3]
product: CC(=O)[CH:1]([CH2:2]C#N)[NH:3]N
bonds: broken N3–H4; formed C1–N3, C2–H4
reaction energy: -22.1 ± 0.6 kcal/mol
barrier: 33.7 ± 0.7 kcal/mol

reactant: CC(=O)/[CH:1]=[CH:2]/C#N.N[NH2:3]
product: CC(=O)[CH2:1][CH:2](C#N)[NH:3]N
bonds: broken N3–H4; formed C1–H4, C2–N3
reaction energy: -19.3 ± 0.6 kcal/mol
barrier: 43.5 ± 0.6 kcal/mol

reactant: CC(=O)/C=C/[C:1]#[N:2].N[NH2:3]
product: CC(=O)/C=C/[C:1](=[NH:2])[NH:3]N
bonds: broken N3–H4; formed C1–N3, N2–H4
reaction energy: -17.8 ± 0.6 kcal/mol
barrier: 50.3 ± 0.6 kcal/mol

reactant: N#C/C=C/[C:1](=O)[CH3:2].N[NH2:3]
product: N#C/C=C/[C:1](=O)[NH:3]N.[CH4:2]
bonds: broken C1–C2, N3–H4; formed C1–N3, C2–H4
reaction energy: -18.0 ± 0.6 kcal/mol
barrier: 70.6 ± 0.6 kcal/mol

---

reactant: N#C/[CH:2]=[CH:1]\C1CC1.N[NH2:3]
product: N#C[CH2:2][CH:1](C1CC1)[NH:3]N
bonds: broken N3–H4; formed C1–N3, C2–H4
reaction energy: -19.8 ± 0.6 kcal/mol
barrier: 43.1 ± 0.6 kcal/mol

reactant: C(/C=[CH:1]\C1CC1)#[N:2].N[NH2:3]
product: N[NH:3][CH:1](C=C=[NH:2])C1CC1
bonds: broken N3–H4; formed C1–N3, N2–H4
reaction energy: 9.9 ± 0.6 kcal/mol
barrier: 52.7 ± 0.7 kcal/mol

reactant: C(=C/[C:1]#[N:2])/C1CC1.N[NH2:3]
product: N[NH:3][C:1](/C=C\C1CC1)=[NH:2]
bonds: broken N3–H4; formed C1–N3, N2–H4
reaction energy: -13.8 ± 0.6 kcal/mol
barrier: 59.3 ± 0.6 kcal/mol

---

reactant: C(/C=[CH:1]/C1CCC1)#[N:2].N[NH2:3]
product: N[NH:3][CH:1](C=C=[NH:2])C1CCC1
bonds: broken N3–H4; formed C1–N3, N2–H4
reaction energy: 8.5 ± 0.7 kcal/mol
barrier: 41.5 ± 0.7 kcal/mol

reactant: C1CC(/[CH:1]=[CH:2]/[C:3]#[N:4])C1.N[NH2:5]
product: N[NH:5][C:3]1=[N:4][CH:2]1[CH2:1]C1CCC1
bonds: broken N5–H6; formed C1–H6, C2–N4, C3–N5
reaction energy: 11.8 ± 0.7 kcal/mol
barrier: 86.4 ± 2.1 kcal/mol

---

reactant: CS(=O)/[CH:1]=[CH:2]\C#N.[N+](=[NH:3])=[N-:4]
product: CS(=O)[CH:1]1[CH:2](C#N)[N:4]=N[NH:3]1
bonds: formed C1–N3, C2–N4
reaction energy: -23.6 ± 0.7 kcal/mol
barrier: 17.9 ± 0.7 kcal/mol

reactant: CS(=O)/[CH:1]=[CH:2]\C#N.[N+](=[NH:3])=[N-:4]
product: CS(=O)[CH:1]1[CH:2](C#N)[NH:3]N=[N:4]1
bonds: formed C1–N4, C2–N3
reaction energy: -22.3 ± 0.7 kcal/mol
barrier: 22.6 ± 0.7 kcal/mol

---

reactant: F/C=C\[C:1]#[N:2].[BrH:3]
product: F/C=C\[C:1](=[NH:2])[Br:3]
bonds: broken Br3–H4; formed C1–Br3, N2–H4
reaction energy: -4.0 ± 0.5 kcal/mol
barrier: 32.2 ± 0.4 kcal/mol

reactant: F/[CH:1]=C\C#[N:2].[BrH:3]
product: F[CH:1](C=C=[NH:2])[Br:3]
bonds: broken Br3–H4; formed C1–Br3, N2–H4
reaction energy: 5.4 ± 0.4 kcal/mol
barrier: 38.4 ± 0.5 kcal/mol

reactant: N#C/[CH:2]=[CH:1]\F.[BrH:3]
product: N#C[CH2:2][CH:1](F)[Br:3]
bonds: broken Br3–H4; formed C1–Br3, C2–H4
reaction energy: -19.0 ± 0.5 kcal/mol
barrier: 40.4 ± 0.4 kcal/mol

---

reactant: COc1ccc(/[CH:1]=[CH:2]\C#N)cc1.[BrH:3]
product: COc1ccc([CH:1]([CH2:2]C#N)[Br:3])cc1
bonds: broken Br3–H4; formed C1–Br3, C2–H4
reaction energy: -15.5 ± 0.9 kcal/mol
barrier: 28.4 ± 1.0 kcal/mol

reactant: COc1ccc(/[CH:1]=[CH:2]\C#N)cc1.[BrH:3]
product: COc1ccc([CH2:1][CH:2](C#N)[Br:3])cc1
bonds: broken Br3–H4; formed C1–H4, C2–Br3
reaction energy: -12.3 ± 0.9 kcal/mol
barrier: 47.5 ± 2.2 kcal/mol

---

reactant: FC(F)(F)/C=C/[C:1]#[N:2].[BrH:3]
product: FC(F)(F)/C=C/[C:1](=[NH:2])[Br:3]
bonds: broken Br3–H4; formed C1–Br3, N2–H4
reaction energy: -6.4 ± 0.7 kcal/mol
barrier: 34.3 ± 0.6 kcal/mol

reactant: FC(F)(F)/[CH:1]=C/C#[N:2].[BrH:3]
product: FC(F)(F)[CH:1](C=C=[NH:2])[Br:3]
bonds: broken Br3–H4; formed C1–Br3, N2–H4
reaction energy: 5.3 ± 0.7 kcal/mol
barrier: 38.3 ± 0.7 kcal/mol

reactant: N#C/[CH:2]=[CH:1]/C(F)(F)F.[BrH:3]
product: N#C[CH2:2][CH:1](C(F)(F)F)[Br:3]
bonds: broken Br3–H4; formed C1–Br3, C2–H4
reaction energy: -18.7 ± 0.7 kcal/mol
barrier: 47.7 ± 0.6 kcal/mol

---

reactant: CC(/C=[CH:1]/C#N)=[CH2:2].[BrH:3]
product: CC(=C[CH:1](C#N)[Br:3])[CH3:2]
bonds: broken Br3–H4; formed C1–Br3, C2–H4
reaction energy: -11.2 ± 0.6 kcal/mol
barrier: 23.2 ± 0.6 kcal/mol

reactant: CC(/C=[CH:1]/C#N)=[CH2:2].[BrH:3]
product: C/C(=C\[CH2:1]C#N)[CH2:2][Br:3]
bonds: broken Br3–H4; formed C1–H4, C2–Br3
reaction energy: -14.4 ± 0.6 kcal/mol
barrier: 38.4 ± 0.6 kcal/mol

reactant: C[C:1](/C=C/C#N)=[CH2:2].[BrH:3]
product: C[CH:1](/C=C/C#N)[CH2:2][Br:3]
bonds: broken Br3–H4; formed C1–H4, C2–Br3
reaction energy: -14.5 ± 0.6 kcal/mol
barrier: 42.0 ± 0.6 kcal/mol

---

reactant: FC/C=C\[C:1]#[N:2].[BrH:3]
product: FC/C=C\[C:1](=[NH:2])[Br:3]
bonds: broken Br3–H4; formed C1–Br3, N2–H4
reaction energy: -5.8 ± 0.6 kcal/mol
barrier: 28.9 ± 0.5 kcal/mol

reactant: FC/[CH:1]=C\C#[N:2].[BrH:3]
product: FC[CH:1](C=C=[NH:2])[Br:3]
bonds: broken Br3–H4; formed C1–Br3, N2–H4
reaction energy: 4.7 ± 0.5 kcal/mol
barrier: 37.1 ± 0.5 kcal/mol

reactant: N#C/[CH:2]=[CH:1]\CF.[BrH:3]
product: N#C[CH2:2][CH:1](CF)[Br:3]
bonds: broken Br3–H4; formed C1–Br3, C2–H4
reaction energy: -20.8 ± 0.5 kcal/mol
barrier: 41.7 ± 0.5 kcal/mol

reactant: N#C/[CH:2]=[CH:1]\CF.[BrH:3]
product: N#C[CH:2]([CH2:1]CF)[Br:3]
bonds: broken Br3–H4; formed C1–H4, C2–Br3
reaction energy: -15.6 ± 0.6 kcal/mol
barrier: 44.0 ± 2.1 kcal/mol